Calculated relative energies of isomers, kcal/mol (gas phase, no zero-point energy; best shapes found; from a machine-learned potential)

CC(OC=O)C(C)(C)C  0.0
CCC(C)(C)COC=O  3.3 ± 0.4
CC1OCOCC1(C)C  14.6 ± 0.4
CC(C)C1(C)COCO1  18.8 ± 0.4
C=CC(C)(C)COCO  30.1 ± 0.4

---

CC1(S)C=CCC=C1CN  0.0
CC/C=C1/CN=CC1(C)S  2.9 ± 0.7
CC(=S)C1CCC=CCN1  10.0 ± 0.7
C=CNC/C(C=C)=C(/C)S  21.8 ± 0.7
C[C@@]1(S)C2=CCC[C@@H]1NC2  31.7 ± 0.7

---

C[Si](C)(C)c1cccnc1  0.0
C[Si]1(C)CC2CC=NC=C21  37.7 ± 0.7
C[Si]1(C)CC12C=CCN=C2  49.1 ± 0.7

---

[C-]#[N+]/C=C\Br  0.0
[CH]N=C=CBr  44.0 ± 0.4
Br[C@@H]1C2=N[C@@H]21  57.8 ± 0.3

---

[O-]B(O)O/C(=C\O)CF  0.0
O=C(CF)C(O)=[B-](O)O  17.8 ± 0.7
O=C(CF)C(O)B([O-])O  18.9 ± 0.6

---

C#Cc1ncccc1CF  0.0
C=C=c1nccc/c1=C\F  23.8 ± 0.7
C#CC1=NC=C=CC1CF  76.7 ± 0.7

---

N=C(S)NSSCC(O)=C=O  0.0
N=C(NS)SSCC(O)=C=O  7.1 ± 0.8
N=C(S)NS(=S)CC(O)=C=O  14.3 ± 0.8
NNC(=S)SSCC(O)=C=O  15.2 ± 0.8
O=C=C(O)CSSC1(S)NN1  42.4 ± 0.8

---

C[C@@H]1CO[C@@]1(C)C1(CCl)CC1  0.0
C=C[C@@H](CCl)[C@](C)(C=C)OC  5.0 ± 0.8
C=CC(C)(OC)/C(=C\Cl)CC  5.8 ± 0.8
C=CC(C)(OC)C1(CCl)CC1  9.4 ± 0.8

---

CC(C)(O)CN/N=C/N=O  0.0
CC1(C)CNNC(N=O)O1  1.4 ± 0.7
CC(C)=CNNC(O)N=O  9.7 ± 0.7

---

OB(O)c1cccnc1  0.0
OB(O)N1C=C=CC=C1  44.2 ± 0.6
OB1OC12C=CCN=C2  62.5 ± 0.6
[O-]B(O)C1=CCC=[N+]=C1  83.9 ± 2.1